Lowest calculated barriers found (gas phase, electronic energies; products apart, ions in contact; closed-shell steps only; machine-learned potential)

# C=C(NN)/C(F)=C/OC

| product | reaction energy (kcal/mol) | barrier (kcal/mol) | kind |
|---|---|---|---|
| COC1CC(NN)=C1F | 6 ± 1 | 35 ± 1 | ring closure (ring of 4) |
| CO/C=C(F)/C(C)=N\N | -9 ± 1 | 57 ± 1 | [1,3] hydrogen shift |
| C=C1NNC1(F)COC | 6 ± 1 | 81 ± 1 |  |
| C/C(NN)=C(\F)C1CO1 | 4 ± 1 | 89 ± 1 |  |

# C/C=C1\N=C=CC1(C)NO

| product | reaction energy (kcal/mol) | barrier (kcal/mol) | kind |
|---|---|---|---|
| C/C=C1\[N-]C=CC1(C)[NH+]=O | -38 ± 2 | 34 ± 2 | [1,5] hydrogen shift |
| C=CC1=NC=CC1(C)NO | -62 ± 2 | 66 ± 2 | [1,5] hydrogen shift |

# CCC1=C(Cl)CC(N)P1

| product | reaction energy (kcal/mol) | barrier (kcal/mol) | kind |
|---|---|---|---|
| CCC1=C(Cl)CC([NH3+])[P-]1 | 33 ± 1 | 41 ± 1 | [1,3] hydrogen shift |
| CC[C@H]1P2[C@H](N)C[C@@]12Cl | 14 ± 1 | 56 ± 2 |  |
| CCC(=P)C(Cl)CC=N | 20 ± 1 | 77 ± 2 |  |
| CCC1=P[C@H](N)C[C@H]1Cl | -1 ± 1 | 88 ± 2 | [1,3] hydrogen shift |
| CC/C(PC=N)=C(/C)Cl | 17 ± 1 | 102 ± 1 |  |

# C=CC(CC)/C(Br)=C(/C)F

| product | reaction energy (kcal/mol) | barrier (kcal/mol) | kind |
|---|---|---|---|
| C=C(F)[C@]1(Br)[C@H](C)[C@H]1CC | 5 ± 1 | 56 ± 1 |  |
| C/C=C/C(Br)=C(/C)F.C=C | 21 ± 1 | 56 ± 1 | loss of ethylene |
| C=C(F)[C@@]1(Br)[C@@H](C)[C@H]1CC | 7 ± 1 | 59 ± 1 |  |
| CCC1(/C(Br)=C(/C)F)CC1 | 4 ± 1 | 70 ± 1 |  |
| Br.C=CC(=C=C(C)F)CC | 28 ± 1 | 73 ± 1 | loss of hydrogen bromide |
| C=C=C(Br)C(C=C)CC.F | 28 ± 1 | 74 ± 1 | loss of hydrogen fluoride |
| C#C.CC/C=C(/Br)C(C)F | 41 ± 1 | 76 ± 1 | loss of acetylene |
| C=C[C@H]1CC[C@](C)(F)[C@@H]1Br | -20 ± 1 | 102 ± 1 |  |

# CCC1OC=C1C

| product | reaction energy (kcal/mol) | barrier (kcal/mol) | kind |
|---|---|---|---|
| CC/C=C(\C)C=O | -26 ± 1 | 27 ± 1 | ring opening |
| CC/C=C(/C)C=O | -24 ± 1 | 32 ± 1 | ring opening |
| C=C.CC1=COC1 | 31 ± 1 | 65 ± 1 | loss of ethylene |

# OCNC(Br)NO

| product | reaction energy (kcal/mol) | barrier (kcal/mol) | kind |
|---|---|---|---|
| OCN/C=[NH+]/O.[Br-] | -2 ± 1 | 7 ± 1 | dissociation |
| OCNC(O)NBr | -14 ± 1 | 33 ± 1 |  |
| N=C(Br)NCO.O | -36 ± 1 | 65 ± 1 | loss of water |

# CC1(N)CC(=C=O)C1

| product | reaction energy (kcal/mol) | barrier (kcal/mol) | kind |
|---|---|---|---|
| CC1=CC(=C=O)C1.N | 21 ± 1 | 72 ± 1 | loss of ammonia |
| C=C1CC(=C=O)C1.N | 21 ± 1 | 77 ± 1 | loss of ammonia |
| CC(=N)CC(C)=C=O | -13 ± 1 | 84 ± 1 |  |
| C.N=C1CC(=C=O)C1 | 18 ± 1 | 91 ± 2 | loss of methane |

# CSC=C=N/C(N)=N\N

| product | reaction energy (kcal/mol) | barrier (kcal/mol) | kind |
|---|---|---|---|
| CS/C=C1\[N-]C(N)=N[NH2+]1 | -10 ± 1 | 6 ± 1 | ring closure (ring of 5) |
| CS/C=C\N=C(\N)N=N | -8 ± 1 | 27 ± 1 | [1,5] hydrogen shift |
| CS/C=C/N=C(/N)N=N | -7 ± 1 | 28 ± 1 | [1,5] hydrogen shift |
| CSCC#N.N=C=NN | 5 ± 1 | 37 ± 1 |  |

# C=C(CS)N(O)C(C)=N

| product | reaction energy (kcal/mol) | barrier (kcal/mol) | kind |
|---|---|---|---|
| CC(=N)N(O)C1(C)CS1 | -3 ± 1 | 47 ± 1 |  |
| CC(=N)/N=C(/CO)CS | -37 ± 1 | 53 ± 2 | [1,3] shift of a group |
| C/C(N)=N/O.C=C=CS | 22 ± 1 | 63 ± 1 |  |
| CC(=N)N1OC1(C)CS | 2 ± 1 | 64 ± 1 |  |
| C.C=C1CSC(=N)N1O | -4 ± 1 | 92 ± 1 | loss of methane |

# NSN1CCNCN1

| product | reaction energy (kcal/mol) | barrier (kcal/mol) | kind |
|---|---|---|---|
| C1CNC[NH+]=N1.N[S-] | 35 ± 2 | 41 ± 2 | dissociation |
| C=NN(CCN)SN | 7 ± 1 | 59 ± 1 |  |
| C=NCCN(N)SN | 14 ± 1 | 66 ± 1 |  |
| NSN1[CH-]C[NH2+]CN1 | 71 ± 1 | 76 ± 1 | hydrogen shift |

# CN1C=C(F)C(=O)C1

| product | reaction energy (kcal/mol) | barrier (kcal/mol) | kind |
|---|---|---|---|
| C[N+]1=CC(F)C([O-])=C1 | 22 ± 1 | 56 ± 1 | hydrogen shift |
| C/N=C/C(F)=C1\CO1 | 47 ± 1 | 63 ± 1 | [1,5] shift of a group |
| Cn1cc(O)c(F)c1 | -2 ± 1 | 68 ± 1 | [1,3] hydrogen shift |
| C/N=C\C1(F)CC1=O | 44 ± 1 | 73 ± 2 | [1,3] shift of a group |
| C=N/C=C(/F)C(=C)O | 14 ± 1 | 79 ± 1 |  |

# C=C(C)ONCN

| product | reaction energy (kcal/mol) | barrier (kcal/mol) | kind |
|---|---|---|---|
| CC(C)=O.N=CN | -43 ± 1 | 31 ± 1 | loss of acetone |